Easiest reactions found, calculated (gas phase, electronic energies; products apart; machine-learned potential, ±0.5 kcal/mol)

**C1O[C@H]2OP[C@@H]1O2**
* O=COCC1OP1, energy change 8 kcal/mol, barrier 53 kcal/mol
* OCC1[O+]=CO[P-]1, energy change 31 kcal/mol, barrier 57 kcal/mol
* C=COC=O.O=P, energy change 24 kcal/mol, barrier 57 kcal/mol